[R]C(=N)CCC: computed barriers against R (gas phase, electronic energies; products apart; closed-shell steps only; lowest routes found; ±0.02 eV)

R = allyl: C=CCC(=N)CCC → C=CCC#N.CCC

| R | barrier (eV) | reaction energy (eV) |
|---|---|---|
| dimethylphosphino | 4.21 | 0.06 |
| allyl | 4.36 | 0.28 |
| acetyl | 4.38 | 0.63 |
| H | 4.42 | 0.35 |
| vinyl | 4.46 | 0.36 |
| 2-hydroxyethyl | 4.52 | 0.37 |